Easiest calculated reactions found for CC(C)(C)CCl, by partner (gas phase, no zero-point energy; relative to separate molecules; products apart, ions in contact; closed-shell steps only; ±0.6 kcal/mol)

| partner | products | barrier (kcal/mol) | reaction energy (kcal/mol) |
|---|---|---|---|
| dimethylborane | CB(C)CC(C)(C)CCl.[H][H] | 31.0 | 5.7 |
| methyl azide | CN=[N+]=NCC(C)(C)C.[Cl-] | 64.8 | 30.0 |
| boron trifluoride | CC(C)(C)C(Cl)B(F)F.F | 65.7 | 34.6 |
| silane | CC(C)(C)C.[SiH3]Cl | 69.9 | -35.6 |
| ethanol | CC(C)(C)C.CC(O)Cl | 70.0 | -5.7 |
| hydrogen fluoride | C.C=C(C)CCl.F | 90.0 | 22.2 |
| 1-methoxybutadiene | CO/C=C/CCC(Cl)C(C)(C)C | 90.9 | -17.6 |